Calculated relative energies of isomers, kcal/mol (gas phase, electronic energies; best shapes found)

CCSC(=C=O)CC#N  0.0
CC1SC(=C=O)CC1=N  1.8 ± 0.6
C=CC(=N)CC(=S)C=O  12.8 ± 0.6
C[C-]1[S+]2C(=C=O)CC12N  53.7 ± 0.7

C#CC1=C(Br)CC=CN1  0.0
C#CC1=NC[C@H]2C[C@@]12Br  12.2 ± 0.6
C#C[C@H]1N=C[C@H]2C[C@]21Br  15.5 ± 0.6
C#CC1=C(Br)[CH-]C=C[NH2+]1  40.0 ± 0.6

COC1(C=N)CS1  0.0
COC1=CNSC1  1.2 ± 0.5
C=C(/C=[NH+]/[S-])OC  8.0 ± 0.5
C=C(/C=[NH+]\[S-])OC  15.2 ± 0.5

CC1=C[C@H]2CC=C[C@H]2O1  0.0
CC1=C[C@H]2C=C[C@@H]1[C@H]2O  14.7 ± 0.4
CC#C[C@H]1CC=C[C@H]1O  27.8 ± 0.4
CC#CCC/C=C\C=O  33.5 ± 0.4
CC=C=CC/C=C\C=O  37.1 ± 0.4
C=CCC(C#CC)C=O  38.0 ± 0.4
CC1=C=CCC1/C=C/O  75.6 ± 2.0

CN1CNC[SiH2]1  0.0
C=NC[SiH2]NC  5.6 ± 0.4
C=NCN(C)[SiH3]  17.9 ± 0.4
CN1C[NH2+]C[SiH-]1  45.0 ± 0.4
C[NH+]1CN[CH-][SiH2]1  53.1 ± 0.5

CC[C@]1(N)OCC[C@H]1C  0.0
CC[C@H]1OCC[C@@]1(C)N  4.5 ± 0.6
CCOC(CC)C(C)=N  15.2 ± 0.6
CCCOCCC(C)=N  17.0 ± 0.6
C/C=C/OCC[C-](C)[NH3+]  80.6 ± 0.6

CN=C=CC(=O)C(B=O)C=N  0.0
CO/C(=C\C#N)B1C=CNO1  21.7 ± 0.8
CN=C=CC(=O)B1C=CNO1  34.7 ± 0.8
O/C(=C\C1=NC1)B1C=CNO1  44.3 ± 0.8
CN=C=CC(=[OH+])[b-]1ccno1  49.6 ± 0.8
C[N+]#CCC(=O)[b-]1ccno1  58.8 ± 0.8

CC(=O)[C@H](C)C(=N)[C@@H](C)F  0.0
CC(=O)C(C)/C(N)=C(\C)F  1.4 ± 0.7
CC(=O)[C@H](C)[C@]1(N)C[C@H]1F  17.9 ± 0.7
C/C(O)=C(/C)[C@]1(N)C[C@H]1F  28.3 ± 0.7

CC[C@H]1C(=O)[C@@H](C)CN1C  0.0
CC/C(=N\C)C(=O)C(C)C  6.4 ± 0.7
C=NCC(C)/C(O)=C/CC  23.4 ± 0.7

BOC(=O)CCC(=C)C  0.0
BCC1(C)CCC(=O)O1  14.2 ± 0.6
BCC(=C)CCC(=O)O  25.1 ± 0.6
BCC1(C)CC=C(O)O1  39.3 ± 0.6